[R]CC#N with ethanol (addition): calculated barriers against R (gas phase, no zero-point energy; relative to separate molecules; lowest routes found)

R = 2-hydroxyethyl: CCO.N#CCCCO → CCOC(=N)CCCO

barrier, kJ/mol
CCO.N#CCC(=O)O → CCOC(=N)CC(=O)O: 211 ± 3
CCO.COCC#N → CCOC(=N)COC: 213 ± 2
CCO.N#CCC(F)F → CCOC(=N)CC(F)F: 213 ± 3
CCO.COC(=O)CC#N → CCOC(=N)CC(=O)OC: 214 ± 3
CC(=O)OCC#N.CCO → CCOC(=N)COC(C)=O: 216 ± 3
CCO.N#CCc1ccc(F)cc1 → CCOC(=N)Cc1ccc(F)cc1: 217 ± 4
CCO.CSCC#N → CCOC(=N)CSC: 217 ± 2
CCC#N.CCO → CCOC(=N)CC: 217 ± 2
CCO.N#CCC1CC1 → CCOC(=N)CC1CC1: 218 ± 3
CCO.N#CCCN → CCOC(=N)CCN: 219 ± 2
CCO.C[Si](C)(C)CC#N → CCOC(=N)C[Si](C)(C)C: 219 ± 3
C=CCC#N.CCO → C=CCC(=N)OCC: 220 ± 2
CC#N.CCO → CCOC(C)=N: 221 ± 2
CCO.N#CCCCO → CCOC(=N)CCCO: 228 ± 3